Loss of carbon monoxide, calculated (electronic energies, gas phase; products apart, ions in contact; closed-shell steps only; machine-learned potential)

(barrier, reaction energy; kcal/mol)
O=C1CN=C[SiH2]O1>>C1=NCO[SiH2]1.[C-]#[O+]  67.2 ± 0.6  13.6 ± 0.5
O=NOC1OOC1=O>>O=COON=O.[C-]#[O+]  41.8 ± 0.6  -11.6 ± 0.6
COC(=O)/C(C)=C(\N)OC>>CO/C(C)=C(\N)OC.[C-]#[O+]  105.7 ± 2.1  35.5 ± 0.7
CC(C)C(=O)C(=O)F>>CC(C)C(=O)F.[C-]#[O+]  42.4 ± 0.6  -4.0 ± 0.6
CC(=O)/[NH+]=C1/CC1[N+](=O)[O-]>>C/[NH+]=C1/CC1[N+](=O)[O-].[C-]#[O+]  80.3 ± 0.7  1.6 ± 0.7